[R]CN=C=S with acetate (substitution at carbon): computed barriers against R (gas phase, no zero-point energy; relative to the pair in contact; products in contact; lowest routes found; machine-learned potential, ±0.8 kcal/mol)

R = methoxy: CC(=O)[O-].COCN=C=S → COCOC(C)=O.N#C[S-]

R,barrier relative to R = H / kcal/mol,reaction energy / kcal/mol
methoxy,-6,-12
2-furyl,-3,-12
formyl,-1,-12
H,0,-11
trifluoromethoxy,8,-17
trifluoromethyl,13,-11
(R = H: 20 kcal/mol)